Calculated relative energies of isomers, eV (gas phase, no zero-point energy; best shapes found; from a machine-learned potential, ±0.03 eV)

isomer,energy
C/C=C(/CC)C(C)(C)N,0.00
CCC1(CC)CC1(C)N,0.14
C=C(CC)C(C)(C)NC,0.23